Computed reactions, easiest found (gas phase, no zero-point energy; reactants and products apart; closed-shell steps only)

Start: C=C(COC)[C@H](C)[C@H](C)N

| product | barrier (kcal/mol) | reaction energy (kcal/mol) |
|---|---|---|
| C=C(C)[C@H](C)[C@H](C)N.C=O | 49 ± 1 | +8 ± 1 |
| C=C(COC)/C(C)=C\C.N | 74 ± 1 | +14 ± 1 |
| C=CC(C)C(=C)COC.N | 75 ± 1 | +16 ± 1 |
| C=C(CC)COC.C=CN | 89 ± 2 | +21 ± 1 |
| C=C(CC)COC.CC=N | 97 ± 1 | +18 ± 1 |
| COC[C@H]1CC[C@H](N)[C@H]1C | 111 ± 1 | -15 ± 1 |


Start: C=NCC1(O)CN1

| product | barrier (kcal/mol) | reaction energy (kcal/mol) |
|---|---|---|
| C=NCC(=O)CN | 42 ± 1 | -19 ± 1 |
| C1NCC2(CN2)O1 | 45 ± 1 | -5 ± 1 |
| C=NC/C(O)=[NH+]/[CH2-] | 52 ± 1 | +25 ± 1 |
| C=NC.OC1=NC1 | 60 ± 1 | +30 ± 1 |
| C=N/C=C(\O)CN | 63 ± 1 | -18 ± 1 |
| C=NCC1=NC1.O | 68 ± 1 | +24 ± 1 |
| C=NCC(=O)NC | 75 ± 1 | -34 ± 1 |
| OC12CNCN1C2 | 88 ± 1 | -10 ± 1 |


Start: C=C(CC)[SiH2]CN

| product | barrier (kcal/mol) | reaction energy (kcal/mol) |
|---|---|---|
| C=C(CC)[SiH-]C[NH3+] | 57 ± 1 | +45 ± 1 |
| C=C(CC)[SiH](C)N | 71 ± 1 | -36 ± 1 |
| CCC1(C)NC[SiH2]1 | 72 ± 1 | +7 ± 1 |
| CCC1CNC[SiH2]1 | 94 ± 1 | -9 ± 1 |


Start: C=C(Cl)C(N)OCC

| product | barrier (kcal/mol) | reaction energy (kcal/mol) |
|---|---|---|
| C/C(Cl)=C/N.CC=O | 42 ± 1 | +2 ± 1 |
| C=C(Cl)C=N.CCO | 58 ± 1 | +15 ± 1 |
| C=C.C=C(Cl)C(N)O | 72 ± 1 | +18 ± 1 |
| C#CC(N)OCC.Cl | 76 ± 1 | +34 ± 1 |
| C=C=C(N)OCC.Cl | 79 ± 1 | +30 ± 1 |
| CCO[C@H]1N[C@@]1(C)Cl | 83 ± 1 | +13 ± 1 |
| C=O.CC/C(Cl)=C/N | 87 ± 1 | +10 ± 1 |


Start: CCC(F)([SiH3])SN

| product | barrier (kcal/mol) | reaction energy (kcal/mol) |
|---|---|---|
| CCC([SiH2]F)SN | 23 ± 1 | -51 ± 1 |
| C/C=C(\F)[SiH3].[NH3+][S-] | 47 ± 1 | +38 ± 1 |
| CCC(=[SiH2])SN.F | 59 ± 1 | +27 ± 1 |
| CCC(F)=[SiH2].NS | 65 ± 1 | +48 ± 1 |


Start: CSN(C)N.NNSC(F)=S

| product | barrier (kcal/mol) | reaction energy (kcal/mol) |
|---|---|---|
| CSN(C)NSC(F)SNN | 45 ± 2 | +2 ± 1 |


Start: C#C/C(O)=C/O.[O-]/C(Br)=C1/C2O[S+]12

| product | barrier (kcal/mol) | reaction energy (kcal/mol) |
|---|---|---|
| O=C(Br)[C@]12SO[C@H]1C=C=C(O)[C@H]2O | 17 ± 1 | -17 ± 1 |
| C#C[C@](O)(C=O)[C@](O)(Br)[C-]1C2O[S+]12 | 25 ± 1 | -6 ± 1 |
| OC1=C=C[C@](Br)([C-]2C3O[S+]23)O[C@@H]1O | 26 ± 1 | +6 ± 1 |


Start: CC#CN(C)NC

| product | barrier (kcal/mol) | reaction energy (kcal/mol) |
|---|---|---|
| C=N.CC=C=NC | 40 ± 1 | -15 ± 1 |
| C/C=[C-]/[N+](C)=N\C | 61 ± 1 | +10 ± 1 |
| C=C=C=NC.CN | 64 ± 1 | +2 ± 1 |


Start: C=C1CSC1(C)N

| product | barrier (kcal/mol) | reaction energy (kcal/mol) |
|---|---|---|
| C=C(CS)C(C)=N | 31 ± 1 | -4 ± 1 |
| C=C(N)C(=C)CS | 33 ± 1 | +1 ± 1 |
| CC(=N)C1(C)CS1 | 55 ± 1 | -7 ± 1 |
| C=C(CN)C(C)=S | 60 ± 2 | +1 ± 1 |
| C/C(N)=C(/C)C=S | 67 ± 1 | -11 ± 1 |
| C=C=C.CC(N)=S | 70 ± 1 | +23 ± 1 |


Start: BC(=C)S.C#CCC(=S)Br

| product | barrier (kcal/mol) | reaction energy (kcal/mol) |
|---|---|---|
| C=C(CC(=S)Br)CC1=[S+][BH2-]1 | 25 ± 1 | -43 ± 1 |


Start: CC1(S)C=C1S.O[C@@H]1C[C@H](O)C1

| product | barrier (kcal/mol) | reaction energy (kcal/mol) |
|---|---|---|
| C[C@]1(S)C[C@@]1(S)O[C@@H]1C[C@H](O)C1 | 48 ± 1 | -36 ± 1 |


Start: C/C=C1/CCN1.C=C=NCS

| product | barrier (kcal/mol) | reaction energy (kcal/mol) |
|---|---|---|
| C=CC1(C/C=N/CS)CCN1 | 43 ± 1 | -28 ± 1 |